Brc1ccco1 with 6 partners: lowest computed barriers found (gas phase, no zero-point energy; relative to separate molecules; from a machine-learned potential, ±0.6 kcal/mol)

| partner | products | barrier (kcal/mol) | reaction energy (kcal/mol) |
|---|---|---|---|
| hydrogen cyanide | Br[C@@]12C=C[C@@H](N=C1)O2 | 32 | 12 |
| hydrogen chloride | ClC1(Br)C=CCO1 | 29 | -2 |
| methanethiol | CSC1(Br)C=CCO1 | 37 | -10 |
| phenol | O=C1C=CC=C[C@@H]1[C@H]1C=C(Br)OC1 | 39 | 11 |
| N,N-dimethylvinylamine | CN(C)[C@@H]1C[C@@H]2C=C[C@@]1(Br)O2 | 27 | -11 |
| formic acid | O=COC1(Br)C=CCO1 | 32 | -1 |